Computed reactions, easiest found (electronic energies, gas phase; products apart; from a machine-learned potential)

**CC/C(=C/N)C(=N)C(N)=O**
1. CC/C(C=N)=C(/N)C(N)=O; ΔE = -5 ± 3 kJ/mol   activation energy 44 ± 3 kJ/mol
2. CC/C(=C/N)C(=N)C(=N)O; ΔE = +53 ± 3 kJ/mol   activation energy 198 ± 3 kJ/mol
3. CCC(=C=N)CN.N=C=O; ΔE = +145 ± 3 kJ/mol   activation energy 323 ± 3 kJ/mol
4. CC/C(C=N)=C/N.N=C=O; ΔE = +64 ± 3 kJ/mol   activation energy 348 ± 3 kJ/mol

**CC1=C(F)CCPC1C**
1. C=C(F)/C(C)=C/C.C=P; ΔE = +192 ± 3 kJ/mol   activation energy 226 ± 3 kJ/mol
2. C=PC(C)/C(C)=C(\C)F; ΔE = +90 ± 3 kJ/mol   activation energy 361 ± 9 kJ/mol